[1,5] shift of a group, calculated barrier and reaction energy (gas phase, no zero-point energy; closed-shell steps only; machine-learned potential)

barrier, reaction energy in kJ/mol
- O=C1CCC1c1ccccc1 → O=C1C=C2C=CC(C=C2)CC1: 376 ± 9, 190 ± 2
- CC#C/C(N)=N\C(O)(Br)CO → CC(O)=C=C(N)/N=C(/Br)CO: 226 ± 3, 64 ± 3
- COC(=O)/C=C\[O-] → CO/C=C\C(=O)[O-]: 264 ± 1, 32 ± 1
- N#COC(Cl)=C=NC1=CC1 → N#COC#C/N=C1/CC1Cl: 221 ± 3, 4 ± 3
- C=C=C(C)/C(C)=[N+]1\[BH2-]C1 → C=C1[BH2-][N+](=C)C(C)=C1C: 103 ± 3, -154 ± 3
- O=C1CCC1c1cccs1 → O=C1CCC=C2C=CC1S2: 303 ± 9, 117 ± 3
- C=C1C(C)=NOC1C → C/C(N=O)=C1\CC1C: 301 ± 2, 187 ± 9
- CC/C(=C\C=O)C(C)(O)P → C=C(/C=C\OC)C(C)(O)P: 328 ± 3, 79 ± 3
- CC1=CC(CC=S)N=C1C → CC1=C(C)C(CC=S)C=N1: 189 ± 3, 21 ± 3
- C#C/C(COC)=C1\CC1Cl → COCC1=C=CC/C1=C/Cl: 220 ± 9, 47 ± 9